Calculated reactions, lowest barriers found (gas phase, no zero-point energy; products apart)

From CCCC(=N)COC

| product | barrier (eV) | reaction energy (eV) | kind |
|---|---|---|---|
| C=C(N)CCC.C=O | 2.38 ± 0.02 | 0.50 ± 0.02 | loss of formaldehyde |
| CO.N=C1CCCC1 | 4.19 ± 0.09 | 0.00 ± 0.02 | loss of methanol |
| CCCC1(N)COC1 | 4.19 ± 0.03 | 0.31 ± 0.02 |  |
| CCCC#N.COC | 4.41 ± 0.02 | 0.29 ± 0.02 |  |

From [O-]c1cccc(OC(F)(F)F)c1

| product | barrier (eV) | reaction energy (eV) | kind |
|---|---|---|---|
| Oc1[c-]c(OC(F)(F)F)ccc1 | 2.28 ± 0.04 | 1.31 ± 0.04 | [1,3] hydrogen shift |
| Oc1[c-]ccc(OC(F)(F)F)c1 | 2.50 ± 0.04 | 1.70 ± 0.04 | [1,3] hydrogen shift |
| Oc1c[c-]cc(OC(F)(F)F)c1 | 6.22 ± 0.04 | 2.03 ± 0.04 | [1,4] hydrogen shift |

From C/C(CCl)=C1/OC1O

| product | barrier (eV) | reaction energy (eV) | kind |
|---|---|---|---|
| C/C(CCl)=C(/O)C=O | 0.91 ± 0.02 | -1.34 ± 0.02 |  |
| CC(CCl)C(=O)C=O | 1.24 ± 0.03 | -1.33 ± 0.02 |  |
| C=C(CCl)C(=O)CO | 2.02 ± 0.02 | -1.06 ± 0.02 |  |